Calculated relative energies of isomers, kJ/mol (gas phase, electronic energies; best shapes found; ±2 kJ/mol)

| isomer | energy |
|---|---|
| C=C=C(C)CC=N | 0 |
| C=C1N[C@@H]2C[C@]12C | 33 |
| C#C[C@@]1(C)C[C@H]1N | 51 |